Loss of ethane, calculated reaction energy and barrier (gas phase, electronic energies; products apart; closed-shell steps only; machine-learned potential, ±0.7 kcal/mol)

(reaction energy, barrier; kcal/mol)
C/C=C(/C(=O)F)C(=O)CC → C=CC(=C=O)C(=O)F.CC: 24.6, 79.2
C=C=C1N=NCOC1(O)CC → C=C=C1N=NCOC1=O.CC: 5.8, 88.8
C=C(F)CC(O)(F)CC → C=C(F)CC(=O)F.CC: 9.0, 89.9
CC[C@@H](O)[C@@H](C)Cl → CC.CC(Cl)C=O: 17.5, 90.4
CCCCNC(C)([SiH3])CC → CC.CCCC/N=C(\C)[SiH3]: 14.1, 101.4
BCC1(CC)CSNN1 → BCC1=NNSC1.CC: 12.4, 105.3